Lowest calculated barriers found (electronic energies, gas phase; reactants and products apart; ±0.6 kcal/mol)

product, barrier, reaction energy (kcal/mol)

C1CC1C1CS1.Cl
SCC(Cl)C1CC1	37.7	-15.9
SC(CCl)C1CC1	46.3	-14.1

---

Cl.FC(F)(F)OC1CS1
FC(F)(F)OC(Cl)CS	39.5	-16.6
FC(F)(F)OC(S)CCl	50.2	-15.1

---

CC(=O)OC1CS1.Cl
C[C@](O)(Cl)O[C@H]1CS1	23.3	+2.4
CC(=O)Cl.OC1CS1	28.5	+8.0